Isomers by computed energy, kcal/mol (gas phase, no zero-point energy; best shapes found; from a machine-learned potential, ±0.6 kcal/mol)

C/C=C(C)\N=C\C(Br)SC < CS[C@@H](Br)[C@@H]1N=C(C)[C@@H]1C < C/C=C(C)/N=C\C(Br)SC < C=C1N[C@@H]([C@H](Br)SC)[C@H]1C
0.0, 3.6, 3.7, 7.6

CC(CCO)NC=O < NC(CC=O)CCO < OCC[C@@H]1C[C@H](O)N1
0.0, 15.0, 26.3

NC1=CCOC(=O)S1 < NC(=S)/C=C\OC=O < N=C=CCOC(=O)S < N=C=CCOC(O)=S
0.0, 2.7, 19.9, 25.8

CC(=C=O)C(N)C=O < CC(=C=O)N/C=C\O < CC#COC(O)C=N
0.0, 16.0, 35.4